Calculated reaction energies (gas phase, no zero-point energy; relative to separate molecules; machine-learned potential, ±0.6 kcal/mol)

{"reactant": "C[C@@H]1/C(=C\\N=O)C[C@H]1Cl", "reactions_kcal_mol": [{"product": "CC1=C(/C=[NH+]/[O-])CC1Cl", "reaction_energy": -5.1, "type": "[1,4] hydrogen shift"}]}

---

{"reactant": "Br.O=C(O)C/C=C/O", "reactions_kcal_mol": [{"product": "O=C(O)CCC(O)Br", "reaction_energy": -22.7, "type": "addition"}, {"product": "O/C=C/CC(O)(O)Br", "reaction_energy": 1.7, "type": "addition"}, {"product": "O=C(O)CC(Br)CO", "reaction_energy": -19.6, "type": "addition"}]}

---

{"reactant": "C=[N+](C)[O-].N#C/C=C/O", "reactions_kcal_mol": [{"product": "CN1CN=C(/C=C/O)O1", "reaction_energy": -24.8, "type": "[3+2] cycloaddition"}, {"product": "CN1C[C@@H](O)[C@H](C#N)O1", "reaction_energy": -22.6, "type": "[3+2] cycloaddition"}]}